Calculated reactions and barriers (gas phase, electronic energies; ±3 kJ/mol)

reactant: Br/C=N/C([CH2:1][CH2:3]C#[CH:4])=[O:2]
product: Br/C=N/C(=[CH2:1])[O:2][CH:4]=C=[CH2:3]
bonds: broken C1–C3; formed O2–C4
barrier: 224 kJ/mol
reaction energy: 108 kJ/mol

reactant: O=C(C[CH2:3]C#[CH:4])/[N:1]=[CH:2]/Br
product: O=C1C[CH:3]=C=[CH:4][N:1]1[CH2:2]Br
bonds: broken C3–H5; formed N1–C4, C2–H5
barrier: 248 kJ/mol
reaction energy: 19 kJ/mol

reactant: Br/[CH:2]=N/C(CC[C:3]#[CH:4])=[O:1]
product: Br[CH:2]1N=C2CC[C:3](=[CH:4]1)[O:1]2
bonds: formed O1–C3, C2–C4
barrier: 260 kJ/mol
reaction energy: 128 kJ/mol

reactant: C#CC[CH2:1]C(/N=C/Br)=[O:2]
product: C#CC/[CH:1]=C(\N=C\Br)[OH:2]
bonds: broken C1–H3; formed O2–H3
barrier: 297 kJ/mol
reaction energy: 58 kJ/mol